Calculated relative energies of isomers, kcal/mol (electronic energies, gas phase; best shapes found; machine-learned potential, ±0.3 kcal/mol)

COC(=O)CCO  0.0
COCCC(=O)O  1.9
OC1(O)CCOC1  10.6
COCC=C(O)O  23.8
COC1CC1(O)O  40.8